Isomers by computed energy, kJ/mol (gas phase, electronic energies; best shapes found; from a machine-learned potential)

| isomer | energy |
|---|---|
| C=C1[C@@H](F)C(Cl)=N[C@H]1C | 0 |
| C=C[C@@]1(C(=N)Cl)C[C@H]1F | 84 ± 3 |
| C[C@@H]1N=C(Cl)[C@@]12C[C@H]2F | 123 ± 3 |
| C/C=N/C(Cl)=C1/CC1F | 147 ± 3 |
| CC1=NC(Cl)=C1C(C)F | 196 ± 3 |

| isomer | energy |
|---|---|
| N#CC(=N)O | 0 |
| N=C=CN=O | 292 ± 2 |
| N=C=C=NO | 333 ± 1 |

| isomer | energy |
|---|---|
| CS/C(=C\Cl)C1(N)CC=N1 | 0 |
| CS/C(=C\Cl)[C-]1CCN=[NH+]1 | 40 ± 3 |
| CS/C(=C\Cl)C12CCN1N2 | 119 ± 3 |
| CCN1N=C1/C(=C/Cl)SC | 137 ± 3 |

| isomer | energy |
|---|---|
| CP1CCCC1=C=O | 0 |
| C=CC/C(C=O)=P/C | 109 ± 2 |
| C=PCCCC=C=O | 124 ± 2 |
| C=PCCCC#CO | 244 ± 2 |

| isomer | energy |
|---|---|
| CSC1CCN=C1C | 0 |
| C=C1NCCC1SC | 38 ± 2 |
| C=NC(C)C(=C)SC | 108 ± 2 |

| isomer | energy |
|---|---|
| CN1CC(N)C(=O)S1 | 0 |
| C=NCC(N)C(O)=S | 12 ± 2 |
| C=NCC(N)C(=O)S | 13 ± 2 |
| CN(C)SC(=O)C=N | 60 ± 2 |